Calculated reactions, lowest barriers found (electronic energies, gas phase; reactants and products apart; closed-shell steps only; ±0.6 kcal/mol)

product, reaction energy, barrier (kcal/mol)

From N=C/C(CO)=N\N
N=N/C(=C\N)CO	2.6	11.2
C=O.NC=C=NN	44.2	51.6
N=C/C(=C\O)NN	8.5	65.8

---

From BrC1=CCS1.SC1=NOCC1
S=C1CCON1C1(Br)CCS1	-26.2	19.7
S=C1CCON1[C@@H]1CS[C@H]1Br	-28.3	25.2
S[C@@]1([C@@]2(Br)C=CS2)CCON1	-8.6	42.6
SC1=CCON1[C@@H]1CS[C@H]1Br	-11.2	43.1

---

From C[C@@H]1C[C@@]2(N)CN[C@@H]1O2
C[C@@H]1C=C(N)CN[C@@H]1O	5.1	58.1
C[C@@H]1CC(=N)CN[C@@H]1O	2.6	60.5
CN[C@@H]1OC(=N)C[C@H]1C	0.7	95.2
CC(C)C1NCC(=N)O1	1.9	95.3
CCCC1(N)CN=CO1	-1.0	95.9